[1,5] hydrogen shift, calculated barrier and reaction energy (gas phase, electronic energies; closed-shell steps only; from a machine-learned potential)

(barrier, reaction energy; kcal/mol)
CO/C(C(C)=O)=C(/N)F | CO/C(C(=N)F)=C(\C)O | 6.5 ± 0.6 | -0.5 ± 0.6
C/C(F)=C(/Cl)N=S | C=C(F)/C(Cl)=N\S | 11.4 ± 2.1 | -17.2 ± 2.1
C=NC1=C(C)C(O)OC1 | C=C1/C(=N\C)COC1O | 38.0 ± 0.7 | 3.2 ± 0.6
C=N/C(=N\O)C(C)O | C/N=C(\N=O)C(C)O | 41.6 ± 0.6 | 16.0 ± 2.1
OCN1CCC=CN=C1F | OCN1CC=CC=NC1F | 44.0 ± 0.7 | 11.7 ± 0.7
CSC1(F)CNPC1=C=O | C=[S+]C1(F)CNP/C1=C\[O-] | 52.4 ± 0.7 | 47.9 ± 0.7
CC#CC(=S)OC | C=C=C=C(S)OC | 55.4 ± 0.5 | 22.7 ± 0.5
C/N=N/C(S)=C(\C=O)OC | C/N=N/C(=S)/C(=C/O)OC | 60.4 ± 0.7 | 5.8 ± 0.7
CCC1CC(Cl)=C(N=O)O1 | CCC1C=C(Cl)/C(=N/O)O1 | 69.6 ± 0.7 | -22.9 ± 0.7
NSC1=C/C(=N\CO)C1 | NSC1C=C(/N=C/O)C1 | 80.8 ± 0.6 | -7.7 ± 0.6